Computed barriers and reaction energies (gas phase, no zero-point energy; relative to separate molecules; products apart, ions in contact; closed-shell steps only; machine-learned potential)

reactant: CP(C)[CH2:1][SH+:2]C(C)(C)C
product: CC(C)(C)[SH:2].CP(C)[CH2+:1]
bonds: broken C1–S2
reaction energy: 19 ± 1 kcal/mol
barrier: 27 ± 1 kcal/mol

reactant: CP(C)C[SH+:1][C:2](C)(C)[CH3:3]
product: CP(C)C[S+:1]=[C:2](C)C.[CH4:3]
bonds: broken S1–H4, C2–C3; formed H4–C3
reaction energy: 12 ± 1 kcal/mol
barrier: 59 ± 1 kcal/mol

---

reactant: CC(C)C(O)[SH:1].ON=C=[C:2]=[C:3]=S
product: CC(C)C(O)[S:1][C:3](=S)[CH:2]=C=NO
bonds: broken S1–H4; formed S1–C3, H4–C2
reaction energy: -36 ± 1 kcal/mol
barrier: 39 ± 2 kcal/mol

---

reactant: O[C@@:1]1([CH2:2][SH:3])C=[CH:4]CC[C@H]1F
product: O[C:1]1=C[CH2:4]CCC1F.[CH2:2]=[S:3]
bonds: broken C1–C2, S3–H5; formed C4–H5
reaction energy: 27 ± 1 kcal/mol
barrier: 46 ± 1 kcal/mol

reactant: O[C@]1(C[SH:1])[C@H](F)CC[CH:3]=[CH:2]1
product: O[C@@]12C[S:1][C@@H:2]1[CH2:3]CC[C@H]2F
bonds: broken S1–H4; formed S1–C2, C3–H4
reaction energy: -4 ± 1 kcal/mol
barrier: 65 ± 1 kcal/mol

reactant: F[C@@H]1C[CH2:3]C=C[C@:2]1(CS)[OH:1]
product: FC1C[CH:3]=CC=[C:2]1CS.[OH2:1]
bonds: broken O1–C2, C3–H4; formed O1–H4
reaction energy: 12 ± 1 kcal/mol
barrier: 67 ± 1 kcal/mol

reactant: F[C@@H]1CCC=C[C@@:2]1([OH:1])[CH2:3]S
product: FC1CCC=C/[C:2]1=[CH:3]\S.[OH2:1]
bonds: broken O1–C2, C3–H4; formed O1–H4
reaction energy: 10 ± 1 kcal/mol
barrier: 69 ± 1 kcal/mol

reactant: F[C@@H]1CC[CH:3]=[CH:2][C@]1(CS)[OH:1]
product: F[C@@H]1CC[CH2:3][C@H:2]2[C@]1(CS)[O:1]2
bonds: broken O1–H4; formed O1–C2, C3–H4
reaction energy: 11 ± 1 kcal/mol
barrier: 72 ± 1 kcal/mol

---

reactant: CC1=C=[CH:1][CH2:2][P:3](C)[CH:4]1O
product: C/C(C#[CH:1])=[CH:4]\O.C[P:3]=[CH2:2]
bonds: broken C1–C2, P3–C4
reaction energy: 25 ± 1 kcal/mol
barrier: 36 ± 1 kcal/mol

reactant: CP1C[CH:2]=C=[C:1](C)[CH:3]1[OH:4]
product: CP(C[CH2:2]C#[C:1]C)[CH:3]=[O:4]
bonds: broken C1–C3, O4–H5; formed C2–H5
reaction energy: -8 ± 1 kcal/mol
barrier: 40 ± 1 kcal/mol

reactant: CC1=[C:1]=C[CH2:2][P:3](C)C1O
product: CC1=[C:1](C=[CH2:2])[P:3](C)C1O
bonds: broken C2–P3; formed C1–P3
reaction energy: -19 ± 1 kcal/mol
barrier: 44 ± 2 kcal/mol

reactant: CC1=C=CC[P:1](C)[CH:2]1[OH:3]
product: CC(=C=CC[PH:1]C)[CH:2]=[O:3]
bonds: broken P1–C2, O3–H4; formed P1–H4
reaction energy: -13 ± 1 kcal/mol
barrier: 65 ± 1 kcal/mol

---

reactant: O=[C:1]1C(=[O:4])C(F)C[CH2:3][S:2]1
product: O=[C:1]=C(C(F)C[CH:3]=[S:2])[OH:4]
bonds: broken C1–S2, C3–H5; formed O4–H5
reaction energy: 38 ± 1 kcal/mol
barrier: 62 ± 1 kcal/mol

reactant: O=C1C(=[O:1])[S:2][CH2:3][CH2:4]C1F
product: O=C(C([OH:1])=[S:2])C(F)[CH:4]=[CH2:3]
bonds: broken S2–C3, C4–H5; formed O1–H5
reaction energy: 19 ± 1 kcal/mol
barrier: 70 ± 1 kcal/mol

reactant: O=C1C(=O)[S:1][CH2:2][CH2:3]C1F
product: O=C(C(=O)[SH:1])C(F)[CH:3]=[CH2:2]
bonds: broken S1–C2, C3–H4; formed S1–H4
reaction energy: 16 ± 1 kcal/mol
barrier: 77 ± 2 kcal/mol

---

reactant: S[C:3]1=C[O:4][CH:2]([OH:1])C1
product: S[CH:3](C=[O:4])C[CH:2]=[O:1]
bonds: broken O1–H5, C2–O4; formed C3–H5
reaction energy: -1 ± 1 kcal/mol
barrier: 42 ± 1 kcal/mol

reactant: SC1=C[O:3][CH:2]([OH:1])C1
product: S/C(=C/[OH:3])C[CH:2]=[O:1]
bonds: broken O1–H4, C2–O3; formed O3–H4
reaction energy: 5 ± 1 kcal/mol
barrier: 46 ± 1 kcal/mol

reactant: O[CH:1]1[CH2:2]C(S)=C[O:3]1
product: O[CH2:1]/[CH:2]=C(/S)C=[O:3]
bonds: broken C1–O3, C2–H4; formed C1–H4
reaction energy: 9 ± 1 kcal/mol
barrier: 61 ± 1 kcal/mol

reactant: O[CH:1]1C[C:2](S)=C[O:3]1
product: O[C@@H:1]1C[C@@:2]1(S)C=[O:3]
bonds: broken C1–O3; formed C1–C2
reaction energy: 14 ± 1 kcal/mol
barrier: 62 ± 2 kcal/mol

reactant: SC1=CO[CH:2]([OH:1])[CH2:3]1
product: Sc1co[cH:2][cH:3]1.[OH2:1]
bonds: broken O1–C2, C3–H4; formed O1–H4
reaction energy: 5 ± 1 kcal/mol
barrier: 64 ± 1 kcal/mol